Computed reactions and their energies (electronic energies, gas phase; reactants and products apart; closed-shell steps only; ±0.7 kcal/mol)

Start: O=NC12NN1C2=O

| product | reaction energy (kcal/mol) |
|---|---|
| O=C=N[NH+]=C=N[O-] | -39.8 |
| N=C(N=O)N=C=O | -86.2 |
| O=C=C1NN1N=O | 3.7 |

* * *

Start: C[C@@H](N=N)[Si@]1(C)CO[C@@H]1S

| product | reaction energy (kcal/mol) |
|---|---|
| C[C@@H](N=N)[Si@@](C)(C=S)CO | -5.8 |

* * *

Start: C=C(OC)C(C)/N=C/C

| product | reaction energy (kcal/mol) |
|---|---|
| C=C(OC)[C-](C)/[NH+]=C/C | 23.7 |
| CO[C@@]12C[C@@H](C)N1[C@H]2C | 17.4 |

* * *

Start: C=C=C1CCN[C@@H]2NC[C@H]12

| product | reaction energy (kcal/mol) |
|---|---|
| C=C/C1=C\CN/C=N/CC1 | -0.6 |
| C=C=C(C=C)CCNC=N | -6.5 |
| C=C=C1C=CNCC1.C=N | 8.8 |
| C=[C-]C1=C2C[NH2+]C2NCC1 | 63.8 |
| C=C=C1CC/N=C\NCC1 | -9.2 |

* * *

Start: NC=C=NCCl.O=CSCS

| product | reaction energy (kcal/mol) |
|---|---|
| N=C/C=N\CCl.O=CSCS | -7.1 |
| N=C/C(=N\CCl)C(O)SCS | -20.3 |
| N/C=C(/NCCl)SCSC=O | -35.2 |
| NC(SCS)/C(C=O)=N/CCl | -23.8 |

* * *

Start: CC=C=C(CC)/N=C/CCC

| product | reaction energy (kcal/mol) |
|---|---|
| CC=C=C(CC)N/C=C/CC | 3.8 |
| CCCC1CC=C=C(CC)N1 | 10.1 |